Calculated barriers (gas phase, electronic energies; from a machine-learned potential, ±0.03 eV)

**CC(O)(C#N)N=C=C(N)F**

| product | barrier (eV) | kind |
|---|---|---|
| CC(=O)C#N.N#CC(N)F | 0.99 |  |
| CC(O)=C=NC(N)(F)C#N | 1.06 | [3,3] sigmatropic shift |
| CC(O)(C#N)N[C]C(=N)F | 1.18 | [1,4] hydrogen shift |
| CC(=O)C#N.N=C=C(N)F | 2.09 |  |